Calculated reaction path (gas phase, electronic energies; ±3 kJ/mol)

CCCNC(=O)C#CS → CCCNC(=O)C=C=S

Reactant (Å):
C -2.408 0.300 -0.709
C -1.308 -0.241 -1.609
C -0.020 0.567 -1.522
N 0.575 0.546 -0.197
C 1.344 -0.493 0.206
O 1.622 -1.446 -0.500
C 1.828 -0.376 1.575
C 2.249 -0.326 2.709
S 2.791 -0.169 4.295
H -3.310 -0.306 -0.783
H -2.671 1.323 -0.984
H -2.097 0.300 0.336
H -1.641 -0.232 -2.649
H -1.080 -1.277 -1.356
H -0.205 1.610 -1.782
H 0.718 0.167 -2.214
H 0.363 1.266 0.468
H 3.442 -1.339 4.339

Transition state (Å), 189 kJ/mol above it:
C -2.377 0.183 -0.754
C -1.204 -0.401 -1.528
C 0.033 0.486 -1.488
N 0.555 0.672 -0.144
C 1.326 -0.270 0.441
O 1.683 -1.301 -0.105
C 1.731 0.030 1.808
C 2.272 -0.153 2.927
S 2.930 -0.228 4.467
H -3.248 -0.466 -0.813
H -2.659 1.160 -1.149
H -2.129 0.303 0.301
H -1.480 -0.542 -2.574
H -0.937 -1.382 -1.134
H -0.192 1.475 -1.887
H 0.828 0.048 -2.088
H 0.267 1.459 0.409
H 2.789 -1.196 2.933

Product (Å), at -72 kJ/mol:
C -2.251 0.329 -0.292
C -1.260 -0.135 -1.348
C 0.078 0.587 -1.261
N 0.772 0.353 -0.007
C 1.492 -0.779 0.185
O 1.654 -1.619 -0.684
C 2.109 -0.958 1.529
C 2.030 -0.076 2.500
S 1.905 0.994 3.619
H -3.199 -0.198 -0.380
H -2.452 1.398 -0.386
H -1.867 0.148 0.713
H -1.671 0.035 -2.344
H -1.078 -1.206 -1.258
H -0.065 1.664 -1.357
H 0.735 0.256 -2.061
H 0.604 0.961 0.773
H 2.652 -1.880 1.681

Changing bonds at start, saddle and product (Å; atoms numbered as listed): S9–H18 1.34, 1.82, 3.55; C7–H18 3.34, 1.97, 1.08